Calculated reactions, lowest barriers found (electronic energies, gas phase; reactants and products apart; closed-shell steps only; machine-learned potential, ±0.7 kcal/mol)

CCBSC(Cl)CON

| product | barrier (kcal/mol) | reaction energy (kcal/mol) |
|---|---|---|
| CC[BH-](Cl)/[S+]=C\CON | 32.7 | 7.0 |
| CCBS/C=C/ON.Cl | 55.3 | 14.6 |

CP1COC1.O=C(O)C#CO

| product | barrier (kcal/mol) | reaction energy (kcal/mol) |
|---|---|---|
| OC(O)=C=C(O)CP1COC1 | 58.4 | -16.1 |
| CP1COC1C(O)=C=C(O)O | 58.9 | -14.7 |

N#C/N=N/C1CC1

| product | barrier (kcal/mol) | reaction energy (kcal/mol) |
|---|---|---|
| C=C/C=N\NC#N | 42.2 | -11.4 |

CO.NCc1ccccn1

| product | barrier (kcal/mol) | reaction energy (kcal/mol) |
|---|---|---|
| COC1C=CC=C(CN)N1 | 44.7 | 7.7 |
| COC1(CN)C=CCC=N1 | 57.8 | 12.7 |
| COC1(CN)CC=CC=N1 | 60.5 | 12.8 |
| COC1C=C(CN)N=CC1 | 62.8 | 15.4 |
| NC[C@@H]1C=C[C@@H](CO)C=N1 | 70.0 | 8.2 |
| CO[C@@H]1C=CC=N[C@H]1CN | 71.0 | 18.1 |
| COC1C=NC(CN)=CC1 | 71.0 | 16.7 |